Calculated reactions (electronic energies, gas phase; closed-shell steps only)

CC1(C[SH:1])CCO[C:2]1=[S:3] → C[C@@]12CCO[C@:2]1([SH:3])[S:1]C2 (rearrangement): broken S1–H4; formed S1–C2, S3–H4; activation energy 171 ± 3 kJ/mol

C[C:1]1([CH2:2][SH:3])CCOC1=[S:4] → C[C:1]1=C([SH:4])OCC1.[CH2:2]=[S:3] (fragmentation): broken C1–C2, S3–H5; formed S4–H5; activation energy 209 ± 3 kJ/mol

CC1(C[SH:1])CC[O:2][C:3]1=S → CC1(CC[OH:2])C[S:1][C:3]1=S (rearrangement): broken S1–H4, O2–C3; formed S1–C3, O2–H4; activation energy 232 ± 3 kJ/mol

CC1(CS)C(=S)[O:3][CH2:2][CH2:1]1 → CC(CS)(C(=S)[OH:3])[CH:1]=[CH2:2] (rearrangement): broken C1–H4, C2–O3; formed O3–H4; activation energy 324 ± 3 kJ/mol

CC1(CS)C[CH2:1][O:2][C:3]1=S → CC(CS)(C[CH:1]=[O:2])[CH:3]=S (rearrangement): broken C1–H4, O2–C3; formed C3–H4; activation energy 347 ± 3 kJ/mol

C=[C:1]=C=[N:2][CH:3](CC)[CH3:4] → C=[CH:1]C#[N:2].CC[CH:3]=[CH2:4] (fragmentation): broken N2–C3, C4–H5; formed C1–H5; activation energy 144 ± 2 kJ/mol

C=[C:1]=C=N[CH:2](C)CC → C=[CH:1][C]/N=[C:2](/C)CC ([1,4] hydrogen shift): broken C2–H3; formed C1–H3; activation energy 211 ± 3 kJ/mol

C=C=[C:1]=N[CH:2](C)[CH2:3][CH3:4] → C=C=[CH:1]/N=[CH:2]/C.[CH2:3]=[CH2:4] (loss of ethylene): broken C2–C3, C4–H5; formed C1–H5; activation energy 231 ± 2 kJ/mol

CCC([N:2]=C=C=[CH2:1])[CH3:3] → CCC1[N:2](C#C[CH3:1])[CH2:3]1 (rearrangement): broken C3–H4; formed C1–H4, N2–C3; activation energy 330 ± 2 kJ/mol

C=C(C)CC[Si@H]1[CH2:1][C@H:2]1[CH3:3] → C=C(C)CC[SiH]([CH3:1])[CH:2]=[CH2:3] (rearrangement): broken C1–C2, C3–H4; formed C1–H4; activation energy 255 ± 9 kJ/mol

C=C(C)CC[Si@H:1]1[CH2:2][C@H:3]1C → C=C(C)CC[Si:1](=[CH2:2])[CH2:3]C (rearrangement): broken Si1–H4, C2–C3; formed C3–H4; activation energy 278 ± 9 kJ/mol

C=C(C)CC[Si@H:1]1[CH2:2][C@H:3]1C → C=C(C)CC/[Si:1]([CH3:2])=[CH:3]\C (rearrangement): broken Si1–H4, C2–C3; formed C2–H4; activation energy 279 ± 9 kJ/mol

C=C(C)CC[Si@@H:1]1[CH2:2][C@@H:3]1C → C=C(C)CC[SiH:1]=[C:3](C)[CH3:2] (rearrangement): broken Si1–C2, C3–H4; formed C2–H4; activation energy 289 ± 3 kJ/mol

CCC[CH:1]([NH:2][OH:3])[PH:4]OC → CCC[CH:1]=[NH:2].CO[PH:4][OH:3] (fragmentation): broken C1–P4, N2–O3; formed O3–P4; activation energy 182 ± 3 kJ/mol

CCC[CH:1](POC)[NH:2][OH:3] → CCC[C:1](POC)=[NH:2].[OH2:3] (loss of water): broken C1–H4, N2–O3; formed O3–H4; activation energy 242 ± 3 kJ/mol

CCC[CH:1]([NH:2][OH:3])[PH:4]OC → CCC[CH:1]([NH:2][PH:4]OC)[OH:3] (rearrangement): broken C1–P4, N2–O3; formed C1–O3, N2–P4; activation energy 250 ± 3 kJ/mol

CCCC(NO)[PH:1][O:2][CH3:3] → CCCC(NO)[PH2:1].[O:2]=[CH2:3] (loss of formaldehyde): broken P1–O2, C3–H4; formed P1–H4; activation energy 348 ± 3 kJ/mol

CC[CH2:1][CH:2](POC)[NH:3]O → CC[CH3:1].COP/[CH:2]=[N:3]/O (fragmentation): broken C1–C2, N3–H4; formed C1–H4; activation energy 416 ± 3 kJ/mol